Calculated reactions, lowest barriers found (gas phase, no zero-point energy; reactants and products apart; closed-shell steps only)

From CC(=S)C1=CC1.[SiH3]C1C=CC1
1. CC1=C2C[C@@H]2[C@H]2[C@H]([SiH3])C[C@H]2S1; activation energy 10.4 ± 0.8 kcal/mol   energy change -53.0 ± 0.8 kcal/mol  ([4+2] cycloaddition)
2. CC(S[SiH2]C1C=CC1)=C1CC1; activation energy 19.0 ± 0.8 kcal/mol   energy change -57.5 ± 0.8 kcal/mol  (addition)
3. C[C@@](S)(C1=CC1)[C@H]1C=C[C@@H]1[SiH3]; activation energy 22.0 ± 0.8 kcal/mol   energy change -19.9 ± 0.8 kcal/mol  (addition)
4. C/C(S)=C1/C[C@@H]1[SiH2][C@@H]1C=CC1; activation energy 34.1 ± 0.8 kcal/mol   energy change -45.1 ± 0.8 kcal/mol  (addition)

From C=C(N)OCN
1. C=N.CC(N)=O; activation energy 29.3 ± 0.4 kcal/mol   energy change -4.8 ± 0.4 kcal/mol
2. C=C(N)O.C=N; activation energy 50.2 ± 0.4 kcal/mol   energy change 18.8 ± 0.4 kcal/mol
3. C=C=N.NCO; activation energy 63.3 ± 0.4 kcal/mol   energy change 27.1 ± 0.4 kcal/mol

From S=C1C=CCO1
1. O=CCC=C=S; activation energy 53.9 ± 0.4 kcal/mol   energy change 20.4 ± 0.4 kcal/mol
2. C=CC1SC1=O; activation energy 53.9 ± 2.1 kcal/mol   energy change 16.6 ± 0.4 kcal/mol  ([3,3] sigmatropic shift)
3. SC1=C=CCO1; activation energy 71.0 ± 0.4 kcal/mol   energy change 60.3 ± 0.4 kcal/mol  ([1,3] hydrogen shift)
4. O/C=C\C=C=S; activation energy 75.1 ± 0.4 kcal/mol   energy change 23.9 ± 0.4 kcal/mol
5. Sc1ccco1; activation energy 76.4 ± 0.4 kcal/mol   energy change 0.6 ± 0.4 kcal/mol  ([1,5] hydrogen shift)
6. S=C=CC1CO1; activation energy 78.0 ± 0.5 kcal/mol   energy change 42.0 ± 0.4 kcal/mol  ([1,3] shift of a group)

From C/N=C/CC=S.CSN=C(C)C
1. C/N=C/CC(S)C/C(C)=N/SC; activation energy 62.5 ± 0.8 kcal/mol   energy change -22.9 ± 0.8 kcal/mol  (addition)